Calculated reaction path (electronic energies, gas phase; from a machine-learned potential, ±6 kJ/mol)

CC/C(=C(\C)Br)N(O)[SiH2]C → CC/C(N[SiH](C)O)=C(\C)Br

24
reactant, positions in Å
C -1.0 -2.2 0.3
C -1.7 -0.9 0.0
C -0.8 0.3 0.1
C -0.7 1.0 1.2
C -1.5 0.8 2.5
Br 0.5 2.5 1.3
N 0.1 0.5 -0.9
O -0.4 0.2 -2.2
Si 1.8 0.0 -0.9
C 2.8 1.3 -1.8
H -1.6 -3.1 0.2
H -0.6 -2.2 1.4
H -0.1 -2.4 -0.3
H -2.0 -1.0 -1.0
H -2.6 -0.8 0.7
H -2.2 0.0 2.4
H -2.0 1.7 2.8
H -0.7 0.6 3.3
H -0.7 1.1 -2.5
H 2.0 -1.3 -1.5
H 2.2 -0.0 0.5
H 2.7 2.3 -1.4
H 3.9 1.0 -1.9
H 2.5 1.3 -2.9

24
transition state, 128 kJ/mol above the reactant
C -0.6 -2.0 0.9
C -1.4 -0.9 0.2
C -0.7 0.4 0.4
C -0.9 1.2 1.5
C -1.7 0.8 2.7
Br -0.1 2.9 1.7
N 0.3 0.8 -0.4
O -0.1 0.4 -2.4
Si 1.4 -0.1 -1.5
C 2.6 0.9 -2.5
H -1.1 -3.0 0.6
H -0.6 -1.9 2.0
H 0.4 -2.1 0.5
H -1.4 -1.0 -0.9
H -2.4 -0.8 0.6
H -2.2 -0.1 2.6
H -2.4 1.6 2.9
H -1.0 0.8 3.6
H -0.0 1.2 -2.9
H 1.2 -1.5 -1.8
H 2.2 -0.3 -0.2
H 2.6 1.9 -2.1
H 3.6 0.5 -2.3
H 2.4 0.9 -3.6

24
product, -367 kJ/mol relative to the reactant
C -0.3 -2.2 0.8
C -1.1 -1.0 0.3
C -0.3 0.3 0.6
C -0.5 1.0 1.7
C -1.4 0.7 2.9
Br 0.5 2.6 2.1
N 0.6 0.7 -0.4
O -0.5 0.4 -2.9
Si 0.8 0.1 -2.0
C 2.3 1.0 -2.6
H -0.9 -3.1 0.5
H -0.2 -2.2 1.8
H 0.6 -2.3 0.3
H -1.3 -1.0 -0.8
H -2.1 -0.9 0.8
H -2.0 -0.3 2.7
H -2.2 1.5 3.0
H -0.9 0.6 3.8
H -0.9 1.3 -2.9
H 0.9 -1.3 -2.1
H 1.2 1.4 -0.1
H 2.2 2.1 -2.5
H 3.2 0.7 -2.0
H 2.5 0.8 -3.6

Bond lengths, start to saddle to product (Å; atoms in order): N7–O8 1.44, 2.16, 2.81; Si9–H21 1.47, 1.56, 2.36; N7–H21 2.57, 2.21, 1.01; O8–Si9 2.60, 1.80, 1.64